Calculated barriers (electronic energies, gas phase; closed-shell steps only)

{
 "reactant": "C=C1C(F)C12CC2",
 "reactions_kcal_mol": [
  {
   "product": "C=C=CC1(F)CC1",
   "barrier": 67.0,
   "error": 0.5
  },
  {
   "product": "C=C1C=C1CCF",
   "barrier": 73.7,
   "error": 0.5
  },
  {
   "product": "FCC1=CC12CC2",
   "barrier": 76.9,
   "error": 0.5,
   "type": "[1,3] shift of a group"
  },
  {
   "product": "C=CC1=C(C)C1F",
   "barrier": 80.5,
   "error": 0.5
  },
  {
   "product": "C=C1C(F)=C1CC",
   "barrier": 88.8,
   "error": 2.1
  }
 ]
}